Calculated reaction path (gas phase, no zero-point energy; ±0.6 kcal/mol)

CC1(F)CC=C=C(O)C1 → CC1(F)CC=CC(=O)C1 ([1,3] hydrogen shift)

18
reactant, positions in Å
C -0.328 -1.707 1.188
C -0.121 -0.680 0.097
F 0.106 -1.395 -1.094
C -1.382 0.177 -0.127
C -1.072 1.627 -0.442
C 0.143 1.932 -0.903
C 1.200 1.110 -0.810
O 2.170 0.928 -1.724
C 1.166 0.142 0.326
H -0.472 -1.213 2.148
H 0.538 -2.364 1.254
H -1.208 -2.310 0.970
H -1.989 0.162 0.780
H -1.969 -0.315 -0.904
H -1.806 2.370 -0.159
H 1.972 1.489 -2.482
H 1.109 0.648 1.287
H 2.022 -0.531 0.319

18
transition state, 21.6 kcal/mol above the reactant
C -0.427 -1.817 1.112
C -0.180 -0.747 0.075
F -0.171 -1.384 -1.176
C -1.294 0.291 0.032
C -0.994 1.500 -0.823
C 0.255 1.864 -1.188
C 1.311 1.037 -0.700
O 2.410 1.485 -1.159
C 1.199 -0.113 0.225
H -0.430 -1.387 2.112
H 0.353 -2.575 1.057
H -1.390 -2.293 0.932
H -1.515 0.618 1.054
H -2.194 -0.211 -0.330
H -1.855 2.089 -1.121
H 1.706 2.294 -1.674
H 1.315 0.274 1.241
H 1.982 -0.851 0.055

18
product, -51.5 kcal/mol relative to the reactant
C -0.408 -1.846 1.074
C -0.135 -0.748 0.073
F -0.124 -1.346 -1.198
C -1.233 0.301 0.051
C -0.896 1.478 -0.812
C 0.353 1.788 -1.178
C 1.511 0.999 -0.720
O 2.643 1.258 -1.074
C 1.228 -0.113 0.268
H -0.412 -1.445 2.086
H 0.363 -2.612 1.005
H -1.375 -2.305 0.873
H -1.421 0.638 1.075
H -2.155 -0.171 -0.295
H -1.717 2.098 -1.146
H 0.570 2.633 -1.818
H 1.270 0.324 1.269
H 2.018 -0.858 0.192

Bond lengths, start to saddle to product (Å; atoms in order): O8–H16 0.96, 1.19, 2.60; C6–H16 2.46, 1.59, 1.08